Partners for N#CCC(F)(F)F: lowest computed barriers found (gas phase, electronic energies; reactants and products apart; closed-shell steps only; from a machine-learned potential, ±0.6 kcal/mol)

| partner | products | barrier (kcal/mol) | reaction energy (kcal/mol) |
|---|---|---|---|
| methylborane | CB/N=C\CC(F)(F)F | 6.2 | -41.3 |
| dimethylborane | CB(C)/N=C/CC(F)(F)F | 10.8 | -38.7 |
| vinyl alcohol | N=C(CC=O)CC(F)(F)F | 23.0 | -17.3 |
| 1,3-butadiene | FC(F)(F)CC1=NCC=CC1 | 28.0 | -26.0 |
| hydroxyborane | B/N=C(\O)CC(F)(F)F | 28.8 | -2.5 |
| boron trifluoride | FB(F)/N=C(\F)CC(F)(F)F | 35.6 | 12.3 |
| hydrogen chloride | N=C(Cl)CC(F)(F)F | 40.3 | -4.8 |
| methanol | CO.N=C=CC(F)(F)F | 42.7 | 24.3 |
| hydrogen fluoride | N=C(F)CC(F)(F)F | 48.5 | -5.0 |
| hydrazine | N=C(CC(F)(F)F)NN | 49.1 | -19.0 |
| water | N=C(O)CC(F)(F)F | 55.0 | -11.5 |
| trimethylamine | CN(C)CC(=N)CC(F)(F)F | 66.8 | -11.7 |
| trimethylphosphine | C/N=C(/CC(F)(F)F)P(C)C | 73.2 | 0.9 |